Loss of methylamine: 7 computed examples (electronic energies, gas phase; products apart; closed-shell steps only; from a machine-learned potential, ±0.6 kcal/mol)

reaction energy in kcal/mol
CNC1CCC=C1CO | CN.OCC1=CCC=C1 | +15.7
C=C(C)C(O)(CP)NC | C=C(C)C(=O)CP.CN | +5.7
CN[C@](C)(N)[C@@](C)(Br)CN | CC(=N)C(C)(Br)CN.CN | +10.8
CNP1CCC(C)=C1C | CC1=CCP=C1C.CN | +24.4
CC(N)CCOCN | CC(N)CC=O.CN | +9.5
C/N=N/C(C)(CN=N)NC | C=N/N=C(\C)CN=N.CN | +12.8
CNC(C)(NC)OCCl | C/N=C(\C)OCCl.CN | +10.7